Calculated relative energies of isomers, eV (gas phase, no zero-point energy; best shapes found; machine-learned potential, ±0.02 eV)

CC(C)/C(N)=C/C=O  0.00
CCC/C(N)=C/C=O  0.02
C=C(N)C(C)CC=O  0.61
C[C@H]1C[C@@]1(N)CC=O  1.02
C[C@H]1C[C@@]1(N)/C=C/O  1.44
C[C@H]1C[C@@]12C[C@H](O)N2  1.65

---

CC1(C=N)CCNS1  0.00
CC1=CCNSC1N  0.14
C/C(C=N)=C/CNS  0.88

---

C=C/C=N/C=[O+]\C  0.00
C=[O+]CCCC#N  0.30
C=CC#[N+]COC  0.31
C=[O+]CC(C)C#N  0.45
CC=C=N/C=[O+]/C  0.48
C=C=C=NC[OH+]C  2.19

---

O=CCC1(O)CN1  0.00
CC1ONCC1=O  0.48
O=C1CCONC1  0.50
OC12CCON1C2  1.42
O[C@]12CNO[C@H]1C2  1.60